Addition: 10 computed examples (gas phase, electronic energies; relative to separate molecules; closed-shell steps only)

reaction energy, barrier in kcal/mol
- C/C(Br)=N/CN.C/N=C(\C)C=O → C/N=C(\C)COC(C)(Br)/N=C/N: -17.3 ± 0.8, 34.3 ± 0.8
- CO.COP(=O)(O)O → COP(O)(O)(O)OC: +4.3 ± 0.6, 23.8 ± 0.6
- CC(=S)C(=S)Cl.ON1CCC1Br → C/C(SON1CCC1Br)=C(/S)Cl: -5.0 ± 0.8, 26.1 ± 0.8
- CN(N)C(=O)Br.FC1=C(NS)C1 → CN(N)C(O)(Br)N(S)C1=C(F)C1: +1.6 ± 0.8, 38.5 ± 0.8
- O=P(O)(O)OCOC(F)(F)F.c1ccoc1 → O[PH](O)(OCOC(F)(F)F)Oc1ccco1: +35.2 ± 1.1, 94.4 ± 1.1
- CB(C)N=C=N.O=C(O)N1C=NN1 → CB(C)/N=C(/N)N1N=CN1C(=O)O: -19.8 ± 0.9, 38.2 ± 0.9
- C=C(F)C1CC1.CC1=NOCS1 → C=C1SCON1C(C)(F)C1CC1: -4.3 ± 0.8, 42.6 ± 0.8
- C=COC.O=P(O)(O)OCS → COCCOP(=O)(O)OCS: -9.6 ± 0.8, 41.0 ± 0.8
- C=C1ONC1C.O=C=C=C(O)Br → C[C@H]1NO[C@]1(C)C(=C=O)C(=O)Br: -54.3 ± 0.8, 5.3 ± 0.8
- COCC(=S)S.NC=C=C=C=S → COCC(S)(S)C(=C=C=S)C=N: -22.5 ± 0.9, 15.9 ± 2.2